Isomers by computed energy, kcal/mol (gas phase, no zero-point energy; best shapes found; from a machine-learned potential)

NC[C@@H]1N[SiH2]CO[C@H]1[SiH3]  0.0
NCCC1([SiH3])N[SiH2]CO1  1.1 ± 0.7
NC/C=C(\[SiH3])OC[SiH2]N  6.6 ± 0.7

C/N=C(/C)N(C)CN  0.0
CN(CN)C1(C)CN1  13.1 ± 0.6
CN(CN)C1(C)[CH-][NH2+]1  61.6 ± 0.6

C=C(C=O)C(C)C  0.0
CC(C)C1=COC1  29.2 ± 0.3
CC(C)C1C=[O+][CH-]1  74.9 ± 0.3

Nc1[nH]cnc1Cl  0.0
N=C(N)/C=N\[C]Cl  52.7 ± 0.5
N=C1NC1/N=C/Cl  54.8 ± 0.5
N[C@@]12N[C@@H]1N=C2Cl  68.9 ± 0.5

C[C@H](C=O)[C@@H](C)CC#N  0.0
C=C(CO)C(C)CC#N  11.6 ± 0.6
C/C(CO)=C(/C)CC#N  12.4 ± 0.6
C[C@@H](CC#N)[C@@]1(C)CO1  18.2 ± 0.6
C[C@H]1CC(=N)C[C@@]12CO2  21.9 ± 0.6

C/N=C1\C=C(N)CC1  0.0
CCC(=N)C=C=NC  25.5 ± 0.6
CCC(N)=C=C=NC  39.6 ± 0.6
CCC(=N)C#CNC  40.6 ± 0.6
C=N[C]/C=C(/N)CC  45.3 ± 0.6
CNC#CC1(N)CC1  56.6 ± 0.6

CC(F)O[OH+]C(C)(C)C  0.0
CC(C)(C)[OH+]OCCF  5.6 ± 0.6
CC(C)C[OH+]OCCF  16.8 ± 0.6

C=CC(=N)C(OC)SS  0.0
C=CC(=[NH2+])C(OC)S[S-]  7.6 ± 0.7
C=C=C(N)C(OC)SS  15.8 ± 0.6

CC1=N[C@@H]2OBC[C@H]2NC1  0.0
CC1=NC2=[O+][BH2-]CC2NC1  24.2 ± 0.7
BO[C@@]12N=C(C)CN1[C@H]2C  26.1 ± 0.7
C=NC1C[BH2-][O+]=C1/N=C/C  42.0 ± 0.7

CNSC(N)/C=N/CS  0.0
CNS/C(N)=C\NCS  0.8 ± 0.6
CNSC(N)CN1CS1  15.6 ± 0.6
CNSC(N)/C=[NH+]/C[S-]  18.9 ± 0.6